Reactions found by calculation (electronic energies, gas phase; relative to separate molecules; products apart, ions in contact; ±0.6 kcal/mol)

O=C=[C:1]=C(F)N[OH:2] → O=C=[CH:1]/C(F)=[NH+]\[O-:2] ([1,4] hydrogen shift): broken O2-H3; formed C1-H3; barrier 13.0 kcal/mol; ΔE = -2.7 kcal/mol

O=C=[C:1]=C(F)[NH:2]O → O=C=[CH:1]/C(F)=[N:2]/O ([1,3] hydrogen shift): broken N2-H3; formed C1-H3; barrier 41.1 kcal/mol; ΔE = -17.6 kcal/mol

O=C=C=[C:1]([F:2])[NH:3]O → O=C=C=[C:1]=[N:3]O.[FH:2] (loss of hydrogen fluoride): broken C1-F2, N3-H4; formed F2-H4; barrier 50.1 kcal/mol; ΔE = 16.6 kcal/mol

O[NH:2]C(F)=C=C=[O:1] → O/[N:2]=C(\F)C#C[OH:1] ([1,5] hydrogen shift): broken N2-H3; formed O1-H3; barrier 56.3 kcal/mol; ΔE = 16.7 kcal/mol

CO[C:1]12C(C)=C(C)C(C)=C1[CH2:2]2 → CO[C:1]1=C(C)C(C)=C(C)C1=[CH2:2] (ring opening): broken C1-C2; barrier 3.1 kcal/mol; ΔE = -44.9 kcal/mol

COC12C(=C(C)C(C)=[C:2]1C)[CH2:1]2 → CO[C@@]12C(=[CH:1]1)C(C)=C(C)[C@@H:2]2C ([1,5] hydrogen shift): broken C1-H3; formed C2-H3; barrier 59.9 kcal/mol; ΔE = 11.7 kcal/mol

CCNC1=C[C:1]1(NO)[Br:2] → CCNC1=C[C:1]/1=[NH+]\O.[Br-:2] (dissociation): broken C1-Br2; barrier 5.2 kcal/mol; ΔE = -4.9 kcal/mol

CCNC1=[CH:1][C:2]1(Br)[NH:3][OH:4] → CCNC1=[C:2](Br)[CH2:1]1.[NH:3]=[O:4] (fragmentation): broken C2-N3, O4-H5; formed C1-H5; barrier 45.8 kcal/mol; ΔE = 39.9 kcal/mol

ONC1(Br)C([NH:3][CH2:2][CH3:1])=[CH:4]1 → ONC1(Br)C(=[NH:3])[CH2:4]1.[CH2:1]=[CH2:2] (loss of ethylene): broken C1-H5, C2-N3; formed C4-H5; barrier 59.7 kcal/mol; ΔE = 18.5 kcal/mol

C=C=CC(O)[NH2:1].O=[C:2]1CC[N:3]1F → C=C=CC(O)[NH:1][C:2](=O)CC[NH:3]F (two become one): broken N1-H4, C2-N3; formed N1-C2, H4-N3; barrier 35.6 kcal/mol; ΔE = -33.6 kcal/mol

C=C=CC(N)[OH:1].O=[C:2]1CC[N:3]1F → C=C=CC(N)[O:1][C:2](=O)CC[NH:3]F (two become one): broken O1-H4, C2-N3; formed O1-C2, H4-N3; barrier 36.9 kcal/mol; ΔE = -33.5 kcal/mol

C=C=CC(O)[NH2:1].O=[C:2]1N(F)C[CH2:3]1 → C=C=CC(O)[NH:1][C:2](=O)N(F)C[CH3:3] (two become one): broken N1-H4, C2-C3; formed N1-C2, H4-C3; barrier 55.1 kcal/mol; ΔE = -36.2 kcal/mol